Isomers by computed energy, kcal/mol (electronic energies, gas phase; best shapes found; machine-learned potential, ±0.5 kcal/mol)

isomer,energy
CC(=S)C1(C)OCC1=N,0
C=C(C(C)=S)C1(O)CN1,4
CC(=S)[C@@]1(C)O[C@]12CN2,24

isomer,energy
COC(=O)CCBr,0
COC(=O)C(C)Br,1
COC(C)C(=O)Br,15
CO/C(O)=C(\C)Br,26
CO[C@@]1(Br)O[C@H]1C,39